Computed reactions and their energies (gas phase, no zero-point energy; machine-learned potential, ±1.8 kJ/mol)

reaction, reaction energy (kJ/mol)
C/C=C(C)/C(=C/OC)CC >> CCC1=C(C)[C@H](C)[C@H]1OC  21